Computed reactions, easiest found (electronic energies, gas phase; products in contact; ±3 kJ/mol)

Reactions of COC(=O)C(Cl)CCC[O-]
1. CO/C([O-])=C(\Cl)CCCO; barrier 18 kJ/mol; ΔE -73 kJ/mol
2. COC(=O)[C@@H]1C[C@H]1CO.[Cl-]; barrier 158 kJ/mol; ΔE -132 kJ/mol
3. COC(=O)C(Cl)C[CH-]CO; barrier 187 kJ/mol; ΔE +100 kJ/mol
4. COC(=O)C(Cl)CC[CH-]O; barrier 259 kJ/mol; ΔE +149 kJ/mol

---

Reactions of [O-]CCCC([SiH3])Cl
1. OCCC[C-]([SiH3])Cl; barrier 32 kJ/mol; ΔE +10 kJ/mol
2. OCC/C=C/[SiH3].[Cl-]; barrier 40 kJ/mol; ΔE -157 kJ/mol
3. OCC/C=C\[SiH3].[Cl-]; barrier 87 kJ/mol; ΔE -170 kJ/mol
4. OC[C@@H]1C[C@H]1[SiH3].[Cl-]; barrier 153 kJ/mol; ΔE -133 kJ/mol
5. OC[CH-]CC([SiH3])Cl; barrier 179 kJ/mol; ΔE +105 kJ/mol

---

Reactions of CC(C)C(Cl)CCC[O-]
1. CC(C)C1CCCO1.[Cl-]; barrier 27 kJ/mol; ΔE -155 kJ/mol
2. CC(C)=CCCCO.[Cl-]; barrier 36 kJ/mol; ΔE -129 kJ/mol
3. CC(C)[C-](Cl)CCCO; barrier 59 kJ/mol; ΔE +52 kJ/mol
4. CC(C)/C=C/CCO.[Cl-]; barrier 99 kJ/mol; ΔE -160 kJ/mol
5. CC(C)C(Cl)C[CH-]CO; barrier 170 kJ/mol; ΔE +96 kJ/mol